Loss of ethane, calculated barrier (electronic energies, gas phase; closed-shell steps only)

(barrier; kcal/mol)
C/C=C/SC=C=C(S)CC | C/C=C/SC=C=C=S.CC | 80.2 ± 0.7
CC[C@@]1(C(=N)O)C[C@@H]1C | CC.C[C@H]1C[C@@]12NC2=O | 100.0 ± 0.6
CCC/N=N\C=O | C=NN=C=O.CC | 71.5 ± 0.5
CCC(=N)[C@@H](C)O[C@@H](C)N | CC.C[C@H](C#N)O[C@@H](C)N | 102.7 ± 0.7
CC[C@@H](N)C#CO[C@@H](C)CC | CC.CCC(C)OC#CC=N | 104.5 ± 0.8
C=NC(=N)CC | C=NC#N.CC | 102.9 ± 0.4
CCC/C(C)=C(/F)CCl | C=C(C)/C(F)=C/Cl.CC | 79.3 ± 2.1